Easiest reactions found, calculated (gas phase, electronic energies; relative to the pair in contact; products in contact; closed-shell steps only)

Reactant: C#C/C=C(\C)[O-].CO
Product: C=C=CC(C)=O.[CH2-]O
Reaction energy: 56.9 ± 0.3 kcal/mol
Barrier: 78.9 ± 0.4 kcal/mol

* * *

Reactant: C=[N+]([O-])[O-].SCC1CC1
Product: C[N+](=O)[O-].[S-]CC1CC1
Reaction energy: -4.2 ± 0.6 kcal/mol
Barrier: 7.8 ± 0.6 kcal/mol

Reactant: C=[N+]([O-])[O-].SCC1CC1
Product: O=[N+]([O-])CCC1CC1.[SH-]
Reaction energy: -15.8 ± 0.7 kcal/mol
Barrier: 33.8 ± 0.6 kcal/mol

Reactant: C=[N+]([O-])[O-].SCC1CC1
Product: C=CCCC[N+](=O)[O-].[SH-]
Reaction energy: -19.5 ± 0.7 kcal/mol
Barrier: 46.8 ± 0.6 kcal/mol

Reactant: C=[N+]([O-])[O-].SCC1CC1
Product: C=CCCO[N+](=C)[O-].[SH-]
Reaction energy: 10.7 ± 0.6 kcal/mol
Barrier: 73.5 ± 2.1 kcal/mol